Calculated reactions, lowest barriers found (gas phase, electronic energies; products apart; machine-learned potential, ±0.03 eV)

Reactions of C[C@@H]1O[C@@](Cl)(SN)[C@@H]1O
1. C/C=C\O.NSC(=O)Cl; barrier 2.11 eV, energy change -0.19 eV  (retro-[2+2] cycloaddition)
2. C[C@H](O)[C@@H](O)C(Cl)=S=N; barrier 2.12 eV, energy change +0.61 eV


Reactions of C[C@@H]1C[C@@H]1C(F)=C=O
1. C=CC/C=C(\F)C=O; barrier 1.79 eV, energy change -0.76 eV